Calculated reactions (gas phase, no zero-point energy; relative to separate molecules; closed-shell steps only)

From C=NOCC#C[C@H]1C[C@@H]1C
  C=C=C(CN=O)[C@H]1C[C@@H]1C   barrier 39.9 ± 0.7 kcal/mol  ([3,3] sigmatropic shift)
  C=NOCC#CC/C=C/C   barrier 65.4 ± 2.1 kcal/mol
  C=NOC/C=C1\[C@H]2C[C@@]12C   barrier 86.9 ± 2.1 kcal/mol

From C=NC(O)(CN)C(=O)/N=C/C
  CC(C/N=C(\O)CN)N=C=O   barrier 28.4 ± 0.8 kcal/mol  ([3,3] sigmatropic shift)

From O=C/C=C1/OC(Cl)S1
  O=C=CC=O.S=CCl   barrier 35.4 ± 0.6 kcal/mol  (retro-[2+2] cycloaddition)
  O=CC=C=S.O=CCl   barrier 43.5 ± 0.6 kcal/mol  (retro-[2+2] cycloaddition)
  O=C/C=C1/O[CH-][S+]1Cl   barrier 58.2 ± 0.6 kcal/mol  ([1,2] shift of a group)

From N#CC(=C=O)CN
  C=N.N=C=C=C=O   barrier 42.3 ± 0.5 kcal/mol
  N#CC1CNC1=O   barrier 63.3 ± 0.5 kcal/mol
  N#CC1=C(O)NC1   barrier 64.6 ± 0.5 kcal/mol
  N=C=C1CNC1=O   barrier 80.4 ± 0.5 kcal/mol
  N=C1NCC1=C=O   barrier 95.8 ± 0.5 kcal/mol

From C=C(CC=N)/C(C)=C\N
  C/C(C=N)=C(/C)CC=N   barrier 30.4 ± 0.6 kcal/mol  ([1,5] hydrogen shift)
  C#N.C=C(C)/C(C)=C\N   barrier 40.2 ± 0.6 kcal/mol  (loss of hydrogen cyanide)
  C=C1CCNC(N)C1=C   barrier 58.8 ± 0.7 kcal/mol
  C=C1CC=NC1(C)CN   barrier 82.6 ± 0.6 kcal/mol
  C/C(=C/N)C1CC=NC1   barrier 86.7 ± 0.6 kcal/mol

From C=CC/N=C(/C=C)SC
  C=CCN=C=CC.C=S   barrier 51.8 ± 0.6 kcal/mol
  C.C=C/C=N/C(=S)C=C   barrier 63.8 ± 0.7 kcal/mol  (loss of methane)

From CCNNCCNO
  CCNNCC=N.O   barrier 64.1 ± 0.6 kcal/mol  (loss of water)
  CC=N.NCCNO   barrier 74.8 ± 0.6 kcal/mol
  CCNNCC.N=O   barrier 91.8 ± 0.6 kcal/mol

From CC[B-]1(CF)C[SH+]1
  CC.FCB1CS1   barrier 37.0 ± 0.5 kcal/mol  (loss of ethane)
  CCB1CS1.CF   barrier 39.1 ± 0.5 kcal/mol  (loss of fluoromethane)
  C=S.CCBCF   barrier 43.6 ± 0.5 kcal/mol
  CCCB1CS1.F   barrier 44.5 ± 0.5 kcal/mol  (loss of hydrogen fluoride)
  CCCB(S)CF   barrier 48.7 ± 0.5 kcal/mol
  CCB(S)CCF   barrier 49.1 ± 0.5 kcal/mol
  CCB(F)CCS   barrier 79.0 ± 0.5 kcal/mol

From C=C1CCNC1(Cl)CF
  C=C1CCN=C1CF.Cl   barrier 16.4 ± 0.6 kcal/mol  (loss of hydrogen chloride)
  FCC1=C(CCl)CCN1   barrier 22.6 ± 0.7 kcal/mol  ([1,3] shift of a group)
  C=C1CCNC1(F)CCl   barrier 35.1 ± 0.6 kcal/mol
  C=C1[CH-]C[NH2+]C1(Cl)CF   barrier 76.3 ± 0.6 kcal/mol  (hydrogen shift)
  CC1=C(CF)N=CC1.Cl   barrier 78.3 ± 0.6 kcal/mol  (loss of hydrogen chloride)
  C=C1CCNC(F)(Cl)C1   barrier 80.0 ± 0.6 kcal/mol
  C=NC(Cl)(CF)C(=C)C   barrier 84.9 ± 2.1 kcal/mol

From CCC/C(=C\SC)CSC
  C=C(CCC)CSC.C=S   barrier 47.6 ± 0.7 kcal/mol
  C.CC/C=C(\C=S)CSC   barrier 69.0 ± 0.7 kcal/mol  (loss of methane)
  CSCC1(CSC)CCC1   barrier 99.3 ± 0.7 kcal/mol

From C=NS[C@]1(C)O[C@@H]1CC
  C=NSC(C)C(=O)CC   barrier 47.1 ± 0.6 kcal/mol
  C=NSC(=C)C(O)CC   barrier 54.8 ± 0.6 kcal/mol
  C=NSC(C)(O)/C=C/C   barrier 59.4 ± 0.6 kcal/mol
  C=NSC(C)(O)/C=C\C   barrier 66.5 ± 0.6 kcal/mol
  C=C1OC1CC.C=NS   barrier 69.4 ± 0.6 kcal/mol
  C=C1OC1CC.CN=S   barrier 69.5 ± 0.6 kcal/mol

From CC1C=NN1.N[C]C1=CC1O
  CC1C=N[NH+]1/C(N)=C1\[CH-]C1O   barrier 6.7 ± 0.8 kcal/mol  (addition)